Substituent effects on [R]CC(=O)OC(=O)C[SiH3], computed (gas phase, no zero-point energy; products apart; lowest routes found; ±3 kJ/mol)

R = carboxymethyl: O=C(O)CCC(=O)OC(=O)C[SiH3] → O=C(O)C[SiH3].O=C=CCC(=O)O

barrier, reaction energy (kJ/mol)
R = methylthio, 160, 105
R = oxiranyl, 157, 107
R = H, 155, 102
R = bromo, 161, 125
R = fluoromethyl, 152, 102
R = carboxymethyl, 165, 111